Calculated reaction energies (gas phase, electronic energies; products apart; closed-shell steps only; ±0.6 kcal/mol)

Start: Cc1ccc(C2C=COC2)cc1

| product | reaction energy (kcal/mol) |
|---|---|
| C/C(=C\C=O)c1ccc(C)cc1 | -5.4 |
| Cc1ccc(C2C[C]OC2)cc1 | +39.1 |

Start: C/C=C1\CN1N

| product | reaction energy (kcal/mol) |
|---|---|
| CC1C/C1=N/N | -12.1 |
| C=C/C(C)=N\N | -34.9 |
| C/C=C1\[CH-]N1[NH3+] | +55.1 |

Start: C#CC#CC(=C)C(Cl)CO

| product | reaction energy (kcal/mol) |
|---|---|
| C#CC#C[C@@H]1COC[C@@H]1Cl | -4.8 |
| C#CC=C=C1COCC1Cl | -2.4 |
| OCC(Cl)C1=C=C=C=CC1 | +63.6 |
| C#CC#CC(=C)CCl.C=O | +20.3 |
| C=C=C=C1C=C1C(Cl)CO | +32.5 |